Computed reactions, easiest found (gas phase, no zero-point energy; relative to the pair in contact; products in contact)

Reactions of CCCN=C=N.C[S-]
- CCCN=C=[N-].CS: energy change -2 ± 1 kcal/mol   barrier 1 ± 1 kcal/mol  (hydrogen transfer between molecules)

---

Reactions of C[S-].N=C=NC[N+](=O)[O-]
- CS/C([NH-])=N\C[N+](=O)[O-]: energy change -19 ± 1 kcal/mol   barrier 2 ± 1 kcal/mol  (addition)
- CS[O-].N=C=NCN=O: energy change 5 ± 1 kcal/mol   barrier 25 ± 1 kcal/mol  (substitution at oxygen)

---

Reactions of CC#CCN=C=N.[NH4+]
- CC#CCN=C=[NH2+].N: energy change 2 ± 1 kcal/mol   barrier 3 ± 1 kcal/mol  (hydrogen transfer between molecules)
- C/C=C(/[NH3+])CN=C=N: energy change -17 ± 1 kcal/mol   barrier 46 ± 1 kcal/mol  (addition)

---

Reactions of C=[NH2+].N#CCN=C=N
- N#CCN(C#[NH+])CN: energy change 11 ± 1 kcal/mol   barrier 16 ± 1 kcal/mol  (addition)
- C=N.N#C/C=N\C=[NH2+]: energy change 15 ± 1 kcal/mol   barrier 89 ± 1 kcal/mol

---

Reactions of C=CCN=C=N.[O-]O
- C=C/C=N/[C-]=N.OO: energy change 5 ± 1 kcal/mol   barrier 9 ± 1 kcal/mol  (hydrogen transfer between molecules)
- O.[N-]=C=NCC1CO1: energy change -75 ± 1 kcal/mol   barrier 17 ± 1 kcal/mol

---

Reactions of CS(=O)(=O)CN=C=N.[F-]
- C=S(=O)([O-])CN=C=N.F: energy change 3 ± 1 kcal/mol   barrier 4 ± 1 kcal/mol  (hydrogen transfer between molecules)
- CS(=O)([O-])=CN=C=N.F: energy change 12 ± 1 kcal/mol   barrier 18 ± 1 kcal/mol  (hydrogen transfer between molecules)
- CS(=O)(=O)CF.N#C[NH-]: energy change 0 ± 1 kcal/mol   barrier 30 ± 1 kcal/mol  (substitution at carbon)
- CF.N=C=NCS(=O)[O-]: energy change 2 ± 1 kcal/mol   barrier 59 ± 1 kcal/mol  (substitution at carbon)

---

Reactions of N.[NH2+]=Cc1ccc(F)cc1
- N/C=C1/C=CC(F)=CC1[NH3+]: energy change 30 ± 1 kcal/mol   barrier 32 ± 1 kcal/mol  (addition)

---

Reactions of O=C1C=CC(=O)N1.[N-]=[N+]=[N-]
- O=C1C=CC([O-])=N1.[N-]=[N+]=N: energy change 1 ± 1 kcal/mol   barrier 2 ± 1 kcal/mol  (hydrogen transfer between molecules)
- O=C1NC(=O)[C@H]2N=N[N-][C@@H]12: energy change -4 ± 1 kcal/mol   barrier 14 ± 1 kcal/mol  ([3+2] cycloaddition)
- [N-]=[N+]=NC(=O)/C=C\C(=N)[O-]: energy change 25 ± 1 kcal/mol   barrier 28 ± 1 kcal/mol

---

Reactions of N=C=NCOC(F)(F)F.[CH2-]C#N
- CC#N.N=[C-]/N=C\OC(F)(F)F: energy change 0 ± 1 kcal/mol   barrier 12 ± 1 kcal/mol  (hydrogen transfer between molecules)

---

Reactions of C=CCCN=C=N.C=C[O-]
- C=CCC/N=C(/[NH-])OC=C: energy change -3 ± 1 kcal/mol   barrier 10 ± 1 kcal/mol  (addition)
- C=CCCN=C=[N-].C=CO: energy change -13 ± 1 kcal/mol   barrier 61 ± 1 kcal/mol
- C=COCCN=C=N.[CH-]=C: energy change 65 ± 1 kcal/mol   barrier 79 ± 1 kcal/mol  (substitution at carbon)

---

Reactions of O=C1C=C(C2CC2)C(=O)N1.O=P([O-])(O)O
- O=C1NC([O-])=C(C2CC2)C1OP(=O)(O)O: energy change 15 ± 1 kcal/mol   barrier 18 ± 1 kcal/mol  (addition)
- O=C1NC([O-])=C/C1=C\CCOP(=O)(O)O: energy change 3 ± 1 kcal/mol   barrier 50 ± 1 kcal/mol
- C=C/C=C1\C=C([O-])NC1=O.O=P(O)(O)O: energy change 0 ± 1 kcal/mol   barrier 62 ± 2 kcal/mol

---

Reactions of CC(=O)C1=CC(=O)NC1=O.CC(=O)[O-]
- CC(=O)OC1C(=O)NC(=O)/C1=C(\C)[O-]: energy change -11 ± 1 kcal/mol   barrier 5 ± 1 kcal/mol  (addition)
- CC(=O)OC1C(=O)NC(=O)/C1=C(/C)[O-]: energy change -5 ± 1 kcal/mol   barrier 6 ± 1 kcal/mol  (addition)
- CC(=O)OC1(C(C)=O)C=C([O-])NC1=O: energy change 9 ± 1 kcal/mol   barrier 13 ± 1 kcal/mol  (addition)
- COC(C)=O.O=C=C1C=C([O-])NC1=O: energy change 29 ± 1 kcal/mol   barrier 93 ± 2 kcal/mol  (substitution at carbon)